Calculated reactions, lowest barriers found (electronic energies, gas phase; reactants and products apart)

# CC1=NCC1S.OC(O)SCBr
1. C[C@]1(O[C@H](O)SCBr)NC[C@H]1S; barrier 27.2 ± 0.8 kcal/mol; ΔE -13.7 ± 0.8 kcal/mol  (addition)

---

# N=CC(=O)SN.ONCCF
1. N=CC(O)(ONCCF)SN; barrier 39.4 ± 0.8 kcal/mol; ΔE -3.6 ± 0.8 kcal/mol  (addition)
2. N=CC(=O)ONCCF.NS; barrier 46.6 ± 0.8 kcal/mol; ΔE 0.4 ± 0.8 kcal/mol
3. N=CC=O.NSONCCF; barrier 84.2 ± 2.1 kcal/mol; ΔE 18.1 ± 0.8 kcal/mol